Easiest reactions found, calculated (gas phase, electronic energies; relative to separate molecules; ±0.04 eV)

**N=CC(F)(Cl)Br.NC(=O)C(=O)Cl**

| product | reaction energy (eV) | barrier (eV) | kind |
|---|---|---|---|
| N=C(O[C@H](N)[C@@](F)(Cl)Br)C(=O)Cl | -0.21 | 0.89 | addition |